Calculated reaction energies (gas phase, electronic energies; products apart; from a machine-learned potential, ±1.8 kJ/mol)

Reactions of CC(=O)S[SiH2]Cl

| product | reaction energy (kJ/mol) | kind |
|---|---|---|
| CC(=S)O[SiH2]Cl | -17 | [1,3] shift of a group |
| C/C=[O+]\[SiH]([S-])Cl | 20 |  |
| C=C=O.S[SiH2]Cl | 132 | loss of ketene |
| C=C(O)S[SiH2]Cl | 82 | [1,3] hydrogen shift |